Lowest calculated barriers found (gas phase, electronic energies; products apart; ±2 kJ/mol)

**COCNC1(S)CS1**
  COCNC(=S)CS   activation energy 55 kJ/mol, reaction energy -85 kJ/mol
  COC[NH2+]C1([S-])CS1   activation energy 136 kJ/mol, reaction energy 75 kJ/mol  ([1,3] hydrogen shift)
  COC/N=C1/CS1.S   activation energy 203 kJ/mol, reaction energy 78 kJ/mol  (loss of hydrogen sulfide)
  COCSCC(=N)S   activation energy 223 kJ/mol, reaction energy -39 kJ/mol